[1,3] hydrogen shift, calculated (electronic energies, gas phase; closed-shell steps only; machine-learned potential)

reaction energy in kcal/mol
OC1=CCC1=C=S → OC1=CC=C1C=S: 23.2 ± 0.5
C=NC[SiH2]C(N)=O → C=NC[SiH2]C(=N)O: 12.9 ± 0.5
C[C@H]1CCC(=O)[C@@H]1Cl → CC1CCC(O)=C1Cl: 6.9 ± 0.6
O=C(S)CCc1ccccc1 → OC(=S)CCc1ccccc1: 2.4 ± 0.8
C=C1CC=C(O)NC1 → C=C1CC=C([OH2+])[N-]C1: 66.2 ± 0.6
CCC(=O)S → CCC(O)=S: 2.5 ± 0.3